Calculated reactions and barriers (gas phase, electronic energies; products apart; closed-shell steps only; from a machine-learned potential, ±2 kJ/mol)

CO/C(=[CH:1]/O)[CH2:2][O:3][NH2:4]>>COC([CH2:1]O)=[CH2:2].[O:3]=[NH:4]
broken C2–O3, N4–H5; formed C1–H5
barrier 209 kJ/mol; ΔE 99 kJ/mol